Calculated reaction energies (gas phase, electronic energies; reactants and products apart; closed-shell steps only; from a machine-learned potential, ±0.7 kcal/mol)

C=C(C#CN)OOOC
1. COOOC(C)=C=C=N; reaction energy -3.5 kcal/mol

* * *

CC1(C)CN[C@@]2(C)[C@@H]1[C@@H]2Cl
1. CC1(C)C=CC(C)(Cl)NC1; reaction energy -13.7 kcal/mol
2. C=C1NCC(C)(C)C1CCl; reaction energy -9.8 kcal/mol
3. CC1=NCC(C)(C)C1CCl; reaction energy -17.9 kcal/mol
4. C=C1NCC(C)(C)CC1Cl; reaction energy -13.2 kcal/mol
5. C=C1[C@@H](Cl)[C@@H]1C(C)(C)CN; reaction energy 26.5 kcal/mol
6. CC1=C(CCl)C(C)(C)CN1; reaction energy -14.0 kcal/mol
7. CC1=NCC(C)(C)CC1Cl; reaction energy -18.7 kcal/mol
8. C.CC1(C)CN=C2[C@@H](Cl)[C@@H]21; reaction energy 56.3 kcal/mol

* * *

CN[C@@H]1[C@H](C)[C@@]12NO2
1. C/N=C/C(C)C(=N)O; reaction energy -84.9 kcal/mol
2. C/C=C\NC.N=C=O; reaction energy -73.8 kcal/mol

* * *

CC(C)(N)NC(C)(C)O
1. C=C(C)NC(C)(C)N.O; reaction energy 15.9 kcal/mol
2. CC(C)(N)O.CC(C)=N; reaction energy 11.3 kcal/mol
3. CC(C)=NC(C)(C)O.N; reaction energy 12.3 kcal/mol

* * *

CC=C=CN=O.CCNCC=O
1. C/C=C(\C=N/O)CCNCC=O; reaction energy -46.9 kcal/mol

* * *

BrC1=CNOC1.OC12N=S1O2
1. BrC1=CNOC1.[O-]C12N[S+]1O2; reaction energy -11.3 kcal/mol
2. O[C@@]1([C@]2(Br)C=NOC2)NSO1; reaction energy -24.9 kcal/mol

* * *

N=C1NC(O)O1
1. N=C=O.N=CO; reaction energy -8.8 kcal/mol
2. N=C=N.O=CO; reaction energy -1.0 kcal/mol
3. N=C(N)OC=O; reaction energy -15.9 kcal/mol
4. N=C(O)NC=O; reaction energy -24.2 kcal/mol

* * *

C[C@@H]1CN[C@H](S)[C@@H]1SN
1. C[C@@H]1C[NH2+][C@H]([S-])[C@@H]1SN; reaction energy 14.0 kcal/mol